Computed reactions and their energies (gas phase, no zero-point energy; relative to separate molecules; from a machine-learned potential, ±0.8 kcal/mol)

C1CC1=N[N:2]=[CH2:1].C[NH:3]C1=[CH:4]SC1>>C/[N:3]=C1\CS[CH:4]1[CH2:1][NH:2]N=C1CC1
broken N3–H5; formed C1–C4, N2–H5
ΔE = -27.6 kcal/mol

C1C[C:2]1=NN=[CH2:1].C[NH:3]C1=CSC1>>C[N:3](C1=CSC1)[C:2]1(/N=N/[CH3:1])CC1
broken N3–H4; formed C1–H4, C2–N3
ΔE = -31.2 kcal/mol